Isomers, calculated energies in kJ/mol (gas phase, electronic energies; best shapes found; from a machine-learned potential)

CCC(=N)C=C=CC=O  0
CCC(=N)C#C/C=C\O  22 ± 3
CCC1=C=C=CC(O)N1  183 ± 3
CC1C(=N)C1=C=CCO  184 ± 3

---

CC1SC(=O)N=C1F  0
C=C1NC(=O)SC1F  15 ± 2
O=C1N[C@]2(F)C[C@@H]2S1  60 ± 2
OC1=N[C@]2(F)C[C@@H]2S1  105 ± 2
O=C=N[C@]1(F)C[C@@H]1S  122 ± 2

---

CC#CC(=O)C/C=C\O  0
CC#CC(=O)/C=C\CO  19 ± 2
CC#CC(O)/C=C\C=O  40 ± 2
CC#CC1C=CCOO1  268 ± 2
C/C=C1/[C@@H]2C=COO[C@H]12  296 ± 2

---

CN[C@H]1C[C@@H](N)[C@](C)(CO)O1  0
CN[C@@H](C)O[C@](C)(C=N)CO  58 ± 3
CN[C@@H](CC=N)O[C@@H](C)CO  81 ± 3

---

CC(=O)C(C)(C)O  0
CC(C)(O)CC=O  26 ± 1
CC1(C)OCC1O  110 ± 1
CC(C)(O)C1CO1  116 ± 1

---

CC(=P)/N=C/C(C)C  0
CCC/C=N/C(C)=P  5 ± 2
C=C(P)/N=C/C(C)C  22 ± 2
C=C(P)/N=C/CCC  27 ± 2
C/C(P)=N/[C@H]1C[C@@H]1C  49 ± 2
C=C(P)N[C@H]1C[C@@H]1C  64 ± 2

---

Cc1nccc(=O)n1C  0
Cc1ncc(C=O)n1C  38 ± 3
CC1=NCC(=C=O)N1C  191 ± 3

---

O=C(F)c1cnsc1Cl  0
O=C(Cl)c1cnsc1F  50 ± 3
O=C=C1C=NSC1(F)Cl  150 ± 3
[C-]#[N+]SC(F)(Cl)C=C=O  282 ± 3
[O+]#CC(/C=N/[S-])=C(/F)Cl  397 ± 9
O=CC1=C=NSC1(F)Cl  419 ± 9

---

CCC(C)(O)C(=N)O  0
CC[C@H](C)[C@@]1(O)NO1  202 ± 2
CC/C(C)=C(\O)NO  215 ± 2

---

[O-]C(O)c1ccncc1  0
[O-]OCc1ccncc1  301 ± 3
OOCc1c[c-]ncc1  447 ± 3